Easiest reactions found, calculated (gas phase, electronic energies; reactants and products apart; closed-shell steps only; machine-learned potential)

reaction, reaction energy, barrier (kcal/mol)
C/C(NC=S)=C(/N)Br>>Br.CC(=C=N)NC=S,32 ± 1,42 ± 1
C/C(NC=S)=C(/N)Br>>CC(/[NH+]=C/S)=C(/[NH-])Br,28 ± 1,50 ± 1
C/C(NC=S)=C(/N)Br>>C/C(=[NH+]\C[S-])C(=N)Br,32 ± 1,65 ± 2
C/C(NC=S)=C(/N)Br>>C=C=C(N)Br.N=CS,52 ± 1,73 ± 1
C/C(C=N)=C\F.C/N=C/CN=O>>C/N=C/C=N\OC(N)/C(C)=C/F,-33 ± 1,18 ± 1
C/C(C=N)=C\F.C/N=C/CN=O>>C=NC(CN=O)NC/C(C)=C/F,-10 ± 1,27 ± 1
C/C(C=N)=C\F.C/N=C/CN=O>>C=N[C@H](CN=O)[C@@H](N)/C(C)=C/F,-14 ± 1,33 ± 1
C/C(C=N)=C\F.C/N=C/CN=O>>CN(/C=C/N=O)C(C)(C=N)CF,-21 ± 1,38 ± 2
C/C(C=N)=C\F.C/N=C/CN=O>>C/N=C(/CN=O)N/C=C(/C)CF,-20 ± 1,39 ± 1
CC1C=C1P.N=C(N)C(O)F>>C[C@H]1C[C@]1(P)NC(=N)[C@@H](O)F,-26 ± 1,38 ± 1
C/C=C(/F)C#N.CC1=NCC1N>>C/C=C(/F)C(=N)[C@]1(C)N=C[C@H]1N,-8 ± 1,44 ± 1
C/C=C(/F)C#N.CC1=NCC1N>>C#N.C/C=C(/F)[C@]1(C)N=C[C@H]1N,5 ± 1,79 ± 2
CC=C=C(C)F>>CC#CC(C)F,-2 ± 1,61 ± 1
CC=C=C(C)F>>C=CC#CC.F,9 ± 1,66 ± 1
CC=C=C(C)F>>C=C(F)/C=C/C,-17 ± 1,68 ± 1
CC=C=C(C)F>>C=C=C=CC.F,20 ± 1,68 ± 1
CC=C=C(C)F>>C=C(F)C#CC.[H][H],33 ± 1,75 ± 1
CC=C=C(C)F>>CC1=C(F)C1C,22 ± 1,75 ± 2
O[C@H]1C[C@@]1(O)S>>O.OC1CC1=S,23 ± 1,45 ± 1
O[C@H]1C[C@@]1(O)S>>CC(O)C(O)=S,-28 ± 1,51 ± 1
O[C@H]1C[C@@]1(O)S>>CC(O)C(=O)S,-30 ± 1,52 ± 1
O[C@H]1C[C@@]1(O)S>>O=C1CC1O.S,27 ± 1,58 ± 1
O[C@H]1C[C@@]1(O)S>>CC(O)(S)C=O,-23 ± 1,73 ± 1
CCC=C=C=CCO>>C#C/C=C/CC.C=O,11 ± 1,42 ± 1
CCC=C=C=CCO>>CCCC#CC1CO1,4 ± 1,69 ± 1
CCC=C=C=CCO>>CCC=C=CC1CO1,3 ± 1,72 ± 1
CCC=C=C=CCO>>C=C=C=C=CCC.O,19 ± 1,74 ± 1
C=C(C(=O)F)C1=NNC1>>C=C(N=N)C(=C)C(=O)F,-2 ± 1,34 ± 1
C=C(C(=O)F)C1=NNC1>>C=C(C(=O)F)[C-]1CN=[NH+]1,18 ± 1,67 ± 1
C=C(C(=O)F)C1=NNC1>>C/C(C(=O)F)=C1/CN=N1,-1 ± 1,86 ± 1
C=C(C(=O)F)C1=NNC1>>C/C(C(=O)F)=C1\CN=N1,3 ± 1,86 ± 1
C=C(CCO)SCCC>>C=CC.CC(=S)CCO,18 ± 1,46 ± 1
C=C(CCO)SCCC>>C=CC(=C)SCCC.O,11 ± 1,72 ± 1
C=C(CCO)SCCC>>CCCSC1CCOC1,-4 ± 1,77 ± 1
C=C(CCO)SCCC>>C=C([CH-]CO)[SH+]CCC,70 ± 1,82 ± 1
C=C(CCO)SCCC>>C=C(C)SCCC.C=O,20 ± 1,94 ± 1
C#CC(F)(C=C=C)N1CCC1>>C#C/C(F)=C/C=C.C1=NCC1,4 ± 1,42 ± 1
C#CC(F)(C=C=C)N1CCC1>>C#C/C(=C/C=C)N1CCC1F,-24 ± 1,54 ± 1
C#CC(F)(C=C=C)N1CCC1>>C#CC(F)(C=C=C)N=C.C=C,20 ± 1,68 ± 2
C=C/N=C\CCC>>C/C=N\C=C\CC,-3 ± 1,39 ± 1
C=C/N=C\CCC>>C[C@H]1CC=N[C@H]1C,-21 ± 1,61 ± 2
C=C/N=C\CCC>>CCC1CC=NC1,-19 ± 1,71 ± 1
C[C@H](CCl)CO[C@H](C)S>>CC(CO)CCl.CC=S,18 ± 1,41 ± 1
C[C@H](CCl)CO[C@H](C)S>>C=C(C)COC(C)S.Cl,21 ± 1,61 ± 1
C[C@H](CCl)CO[C@H](C)S>>C=CS.CC(CO)CCl,20 ± 1,72 ± 1
C[C@H](CCl)CO[C@H](C)S>>C=C(C)CCl.CC(O)S,15 ± 1,75 ± 1
C[C@H](CCl)CO[C@H](C)S>>C.CC(CCl)COC=S,10 ± 1,90 ± 2